Computed barriers for different R in [R]CSSCBr (gas phase, electronic energies; closed-shell steps only; lowest routes found; from a machine-learned potential)

R = dimethylamino: CN(C)CSSCBr → CN(C)C=S.SCBr

barrier, kcal/mol
CC(=O)CSSCBr → CC(=O)C=S.SCBr: 59.3 ± 0.6
COC(=O)CSSCBr → COC(=O)C=S.SCBr: 60.7 ± 0.6
CN(C)CSSCBr → CN(C)C=S.SCBr: 72.1 ± 2.1
BrCSSCCc1ccccc1 → S=CCc1ccccc1.SCBr: 74.3 ± 0.9
CSSCBr → C=S.SCBr: 74.3 ± 0.3